Calculated reactions, lowest barriers found (gas phase, electronic energies; ±3 kJ/mol)

{"reactant": "CCSC[C@H]1CN[C@H](C)O1", "reactions_kj_mol": [{"product": "C/C=N/CC(O)CSCC", "barrier": 230, "reaction_energy": 22}, {"product": "C=NC(C)OCCSCC", "barrier": 461, "reaction_energy": 75}]}